Computed reactions, easiest found (gas phase, no zero-point energy; relative to separate molecules; products apart, ions in contact; closed-shell steps only; from a machine-learned potential)

**CSCC(O)(S)CO**
1. CSCC(=S)CO.O; energy change 48 ± 2 kJ/mol, barrier 166 ± 2 kJ/mol  (loss of water)
2. CS/C=C(\O)CO.S; energy change 73 ± 2 kJ/mol, barrier 199 ± 2 kJ/mol  (loss of hydrogen sulfide)
3. CSCC(=O)CO.S; energy change 39 ± 2 kJ/mol, barrier 204 ± 2 kJ/mol  (loss of hydrogen sulfide)
4. CS/C=C(\S)CO.O; energy change 62 ± 2 kJ/mol, barrier 286 ± 2 kJ/mol  (loss of water)
5. CSC/C(S)=C\O.O; energy change 53 ± 2 kJ/mol, barrier 314 ± 2 kJ/mol  (loss of water)

---

**C#CSCC.OC1=CC1Cl**
1. C=C(SCC)[C@H]1C(=O)[C@H]1Cl; energy change -211 ± 3 kJ/mol, barrier 107 ± 3 kJ/mol  (addition)

---

**C[C@H]1[C@H](C)C1(Cl)N=N**
1. C=CC(C)/C(Cl)=N\N; energy change -39 ± 2 kJ/mol, barrier 125 ± 2 kJ/mol
2. C[C@@H]1NN=C(Cl)[C@H]1C; energy change -119 ± 2 kJ/mol, barrier 162 ± 9 kJ/mol  ([1,3] shift of a group)
3. C/C=C(C)\C(Cl)=N/N; energy change -60 ± 2 kJ/mol, barrier 180 ± 2 kJ/mol
4. C/C=C(/N=N)C(C)Cl; energy change -35 ± 2 kJ/mol, barrier 222 ± 9 kJ/mol
5. C/C=C/C(Cl)=N\NC; energy change -30 ± 2 kJ/mol, barrier 337 ± 9 kJ/mol

---

**FC#C/N=C(\F)[SiH]1CC1**
1. FC#C[N+]1=C(F)CC[SiH-]1; energy change -10 ± 3 kJ/mol, barrier 164 ± 3 kJ/mol
2. C=C.FC#CN=C=[SiH]F; energy change 46 ± 3 kJ/mol, barrier 167 ± 3 kJ/mol  (loss of ethylene)
3. FC#CNC(F)=[Si]1CC1; energy change 126 ± 3 kJ/mol, barrier 231 ± 3 kJ/mol  ([1,3] hydrogen shift)
4. F.FC#CN=C=[Si]1CC1; energy change 141 ± 3 kJ/mol, barrier 244 ± 3 kJ/mol  (loss of hydrogen fluoride)
5. FC1=C=NC(F)=[SiH]CC1; energy change -47 ± 3 kJ/mol, barrier 286 ± 9 kJ/mol  ([1,5] shift of a group)
6. C=C/[SiH]=C(\F)N=C=CF; energy change -11 ± 3 kJ/mol, barrier 315 ± 9 kJ/mol

---

**C=CC(O)(F)C(=C)Cl**
1. C=CC(=O)C(=C)Cl.F; energy change 24 ± 2 kJ/mol, barrier 166 ± 2 kJ/mol  (loss of hydrogen fluoride)
2. O[C@]1(F)[C@H]2CC[C@]21Cl; energy change 57 ± 2 kJ/mol, barrier 227 ± 2 kJ/mol
3. C=C=C(O)C(=C)Cl.F; energy change 120 ± 2 kJ/mol, barrier 275 ± 2 kJ/mol  (loss of hydrogen fluoride)
4. C=C(Cl)[C@]1(F)O[C@@H]1C; energy change 43 ± 2 kJ/mol, barrier 290 ± 2 kJ/mol
5. C#C.C/C(Cl)=C(\O)F; energy change 175 ± 2 kJ/mol, barrier 308 ± 2 kJ/mol  (loss of acetylene)
6. C=CC(=O)F.C=CCl; energy change 15 ± 2 kJ/mol, barrier 339 ± 2 kJ/mol
7. C#CC(O)(F)C=C.Cl; energy change 144 ± 2 kJ/mol, barrier 341 ± 2 kJ/mol  (loss of hydrogen chloride)
8. C=C.C=C(Cl)C(=O)F; energy change 32 ± 2 kJ/mol, barrier 346 ± 2 kJ/mol  (loss of ethylene)

---

**CO[C@H](F)C(=O)[C@@]1(N)O[C@@H]1N**
1. CO[C@H](F)C(=O)[C@@H](N)C(N)=O; energy change -166 ± 3 kJ/mol, barrier 128 ± 3 kJ/mol
2. CO[C@H](F)C(=O)[C@@](N)(O)C=N; energy change -36 ± 3 kJ/mol, barrier 141 ± 3 kJ/mol
3. CO[C@H](F)C(=O)C(=N)[C@@H](N)O; energy change -43 ± 3 kJ/mol, barrier 251 ± 3 kJ/mol
4. CO/C(F)=C(\O)[C@@]1(N)O[C@@H]1N; energy change 51 ± 3 kJ/mol, barrier 325 ± 3 kJ/mol  ([1,3] hydrogen shift)

---

**C=C/C(C)=[O+]\C(C)(C)C**
1. C=C/C(C)=[O+]\CC(C)C; energy change 17 ± 2 kJ/mol, barrier 151 ± 2 kJ/mol
2. C.C=C=C(C)[O+]=C(C)C; energy change 158 ± 2 kJ/mol, barrier 335 ± 2 kJ/mol  (loss of methane)

---

**C[C@H]1C[C@H]1[C@](N)(O)N=O**
1. C[C@H]1C[C@H]1C(=O)N=O.N; energy change 50 ± 9 kJ/mol, barrier 174 ± 3 kJ/mol  (loss of ammonia)
2. C[C@H]1C[C@H]1C(=N)N=O.O; energy change 57 ± 9 kJ/mol, barrier 257 ± 3 kJ/mol  (loss of water)

---

**C/C=[O+]\C(F)(F)F**
1. C=C[O+]=C(F)F.F; energy change 72 ± 2 kJ/mol, barrier 196 ± 2 kJ/mol  (loss of hydrogen fluoride)

---

**C=C1[BH2-][SH+]CC1C**
1. BC(=C)C(C)CS; energy change 43 ± 2 kJ/mol, barrier 56 ± 2 kJ/mol  (ring opening)
2. CC1C[S+]2[BH2-]C12C; energy change -24 ± 2 kJ/mol, barrier 149 ± 2 kJ/mol
3. C=C(BS)C(C)C; energy change -97 ± 2 kJ/mol, barrier 279 ± 2 kJ/mol
4. C=[S+][BH2-]C(=C)CC; energy change 89 ± 2 kJ/mol, barrier 308 ± 2 kJ/mol
5. C#C[BH2-][SH+]CCC; energy change 92 ± 2 kJ/mol, barrier 465 ± 9 kJ/mol

---

**C/C=N/CON.O=c1o[nH]cc1O**
1. C[C@H](/N=C\ON)[C@@]1(O)CNOC1=O; energy change -91 ± 4 kJ/mol, barrier 154 ± 4 kJ/mol  (addition)
2. C=CN(CON)C1(O)CNOC1=O; energy change -37 ± 4 kJ/mol, barrier 204 ± 4 kJ/mol  (addition)
3. C.NOC/N=C\n1cc(O)c(=O)o1; energy change 9 ± 4 kJ/mol, barrier 419 ± 4 kJ/mol

---

**CC/C=C(/C)CF**
1. C=C(C)/C=C/C.F; energy change 25 ± 2 kJ/mol, barrier 261 ± 2 kJ/mol  (loss of hydrogen fluoride)
2. C=C(C)C(F)CC; energy change -15 ± 2 kJ/mol, barrier 270 ± 2 kJ/mol  ([1,3] shift of a group)
3. C=C(C)/C=C\C.F; energy change 41 ± 2 kJ/mol, barrier 277 ± 2 kJ/mol  (loss of hydrogen fluoride)
4. C.C=C/C(C)=C/F; energy change 66 ± 2 kJ/mol, barrier 334 ± 9 kJ/mol  (loss of methane)
5. CC1=CCCC1.F; energy change -27 ± 2 kJ/mol, barrier 356 ± 9 kJ/mol  (loss of hydrogen fluoride)